Computed reactions and their energies (electronic energies, gas phase; reactants and products apart; closed-shell steps only)

N[CH2:4][NH:3][S:2]C(Cl)=[CH2:1] → ClC([CH3:1])=[S:2].N[CH:4]=[NH:3] (fragmentation): broken S2–N3, C4–H5; formed C1–H5; reaction energy -7.3 ± 0.5 kcal/mol

C=C(Cl)S[NH:1][CH2:2][NH2:3] → C=C(Cl)S[N:1]=[CH2:2].[NH3:3] (loss of ammonia): broken N1–H4, C2–N3; formed N3–H4; reaction energy 14.4 ± 0.5 kcal/mol

ClC(=[CH2:1])[S:2][NH:3][CH2:4][NH2:5] → ClC([CH2:1][NH2:5])=[S:2].[NH:3]=[CH2:4] (fragmentation): broken S2–N3, C4–N5; formed C1–N5; reaction energy 11.1 ± 0.5 kcal/mol

C=C(Cl)S[NH:1][CH2:2][NH2:3] → C=C(Cl)S[NH2:1].[CH2:2]=[NH:3] (fragmentation): broken N1–C2, N3–H4; formed N1–H4; reaction energy 19.8 ± 0.5 kcal/mol

Cl[C:2](SNC[NH2:3])=[CH2:1] → Cl[C:2]1([CH3:1])SNC[NH:3]1 (rearrangement): broken N3–H4; formed C1–H4, C2–N3; reaction energy -15.4 ± 0.5 kcal/mol


NC(CF)[C:3]#[CH:2].O=C(CO)N[OH:1] → NC(CF)[C:3]([O:1]NC(=O)CO)=[CH2:2] (addition): broken O1–H4; formed O1–C3, H4–C2; reaction energy -31.4 ± 0.8 kcal/mol

C#CC(CF)[NH2:3].O=[C:1](NO)[CH2:2]O → C#CC(CF)[NH:3][C:1](=O)NO.O[CH3:2] (exchange): broken C1–C2, N3–H4; formed C1–N3, C2–H4; reaction energy -2.5 ± 0.8 kcal/mol


O[C@:3]1(C#[N:4])C[C@:2]1(F)[CH3:1] → O[C:3](=C=[NH:4])C[C:2](F)=[CH2:1] (rearrangement): broken C1–H5, C2–C3; formed N4–H5; reaction energy 20.3 ± 0.6 kcal/mol

N#C[C@@]1(O)C[C@@:2]1([CH3:1])[F:3] → N#CC1(O)C[C:2]1=[CH2:1].[FH:3] (loss of hydrogen fluoride): broken C1–H4, C2–F3; formed F3–H4; reaction energy 25.1 ± 0.6 kcal/mol

C[C@:1]1([F:2])[C@@](O)(C#N)[CH2:3]1 → C[C:1]1=[CH:3]C1(O)C#N.[FH:2] (loss of hydrogen fluoride): broken C1–F2, C3–H4; formed F2–H4; reaction energy 27.7 ± 0.6 kcal/mol

C[C@@]1(F)[CH2:1][C@@:2]1(C#N)[OH:3] → CC1(F)[CH:1]=[C:2]1C#N.[OH2:3] (loss of water): broken C1–H4, C2–O3; formed O3–H4; reaction energy 28.7 ± 0.6 kcal/mol

C[C@@]1(F)C[C@@]1(C#[N:2])[OH:1] → C[C@@]1(F)C[C@@]1(C#[NH+:2])[O-:1] ([1,4] hydrogen shift): broken O1–H3; formed N2–H3; reaction energy 56.8 ± 0.6 kcal/mol


C/C=C/[C:2](O)=[CH2:1].C=C1O/[C:3]1=C/[SH:4] → C=C1O[C@:3]1(C=[S:4])[C@:2](O)(/C=C/C)[CH3:1] (addition): broken S4–H5; formed C1–H5, C2–C3; reaction energy -30.3 ± 0.8 kcal/mol

C/[CH:2]=C/C(O)=[CH2:1].C=C1O/[C:3]1=[CH:4]/S → C=C1O[C@:3]12[C@H:2](C)C=C(O)[CH2:1][C@@H:4]2S ([4+2] cycloaddition): formed C1–C4, C2–C3; reaction energy -54.4 ± 0.8 kcal/mol

C=C(O)/[CH:1]=[CH:2]/C.C=C1O/[C:3]1=C/[SH:4] → C=C(O)[CH2:1][C@@H:2](C)[C@:3]1(C=[S:4])OC1=C (addition): broken S4–H5; formed C1–H5, C2–C3; reaction energy -35.8 ± 0.8 kcal/mol

C/[CH:2]=C/C(O)=[CH2:1].C=C1O/[C:3]1=[CH:4]/S → C=C1O[C@:3]12[C@@H:2](C)C=C(O)[CH2:1][C@@H:4]2S ([4+2] cycloaddition): formed C1–C4, C2–C3; reaction energy -55.3 ± 0.8 kcal/mol

C/[CH:2]=C/C(O)=[CH2:1].S/C=C1/O[C:4]1=[CH2:3] → C[C@H:2]1C=C(O)[CH2:1][C@@:4]2(O/C2=C/S)[CH2:3]1 ([4+2] cycloaddition): formed C1–C4, C2–C3; reaction energy -56.2 ± 0.9 kcal/mol

C/[CH:2]=C/C(O)=[CH2:1].S/C=C1/OC1=[CH2:3] → C[CH:2](/C=C(/O)[CH3:1])/[CH:3]=C1/O/C1=C/S (addition): broken C3–H4; formed C1–H4, C2–C3; reaction energy -22.7 ± 0.8 kcal/mol


Cl[P:1]1N[CH2:2]1 → Cl/[P:1]=[NH+]/[CH2-:2] (ring opening): broken P1–C2; reaction energy 17.4 ± 0.3 kcal/mol

Cl[P:1]1N[CH2:2]1 → Cl/[P:1]=[NH+]\[CH2-:2] (ring opening): broken P1–C2; reaction energy 13.5 ± 0.3 kcal/mol

ClP1[CH2:1][NH:2]1 → ClP(=[CH2:1])=[NH:2] (ring opening): broken C1–N2; reaction energy 15.5 ± 0.3 kcal/mol

C1[P:2]([Cl:1])[NH:3]1 → C1[P:2]=[N:3]1.[ClH:1] (loss of hydrogen chloride): broken Cl1–P2, N3–H4; formed Cl1–H4; reaction energy 43.3 ± 0.3 kcal/mol

[Cl:1][P:2]1[CH2:3][NH:4]1 → [Cl:1][CH2:3][P:2]=[NH:4] (rearrangement): broken Cl1–P2, C3–N4; formed Cl1–C3; reaction energy 13.7 ± 0.3 kcal/mol

N1[P:2]([Cl:1])[CH2:3]1 → N1[P:2]=[CH:3]1.[ClH:1] (loss of hydrogen chloride): broken Cl1–P2, C3–H4; formed Cl1–H4; reaction energy 60.4 ± 0.3 kcal/mol


CC[CH:1]([OH:2])[CH2:3]P(C)O → CC/[CH:1]=[CH:3]/P(C)O.[OH2:2] (loss of water): broken C1–O2, C3–H4; formed O2–H4; reaction energy 14.2 ± 0.6 kcal/mol

CC[CH:1]([OH:2])[CH2:3]P(C)O → CC/[CH:1]=[CH:3]\P(C)O.[OH2:2] (loss of water): broken C1–O2, C3–H4; formed O2–H4; reaction energy 15.5 ± 0.6 kcal/mol

CCC(O)[CH2:1][P:2](C)[OH:3] → CCC(O)[CH3:1].C[P:2]=[O:3] (fragmentation): broken C1–P2, O3–H4; formed C1–H4; reaction energy 22.5 ± 0.6 kcal/mol

CC[CH:1]([OH:2])[CH2:3]P(C)O → CC[CH:1]=[O:2].CP(O)[CH3:3] (fragmentation): broken C1–C3, O2–H4; formed C3–H4; reaction energy 13.4 ± 0.6 kcal/mol


NS/[CH:3]=C1/[SiH2]CC2C[C:2](=[CH2:1])[N:4]12 → NS[CH2:3]C1=[N:4]C(C[C:2]#[CH:1])C[SiH2]1 (rearrangement): broken C1–H5, C2–N4; formed C3–H5; reaction energy 7.9 ± 0.8 kcal/mol

NS/C=C1/[SiH2]CC2N1[C:2](=[CH2:1])[CH2:3]2 → NS/C=C1/[SiH2]C[C@@H]2N1[C@H:2]1[CH2:1][C@@H:3]21 (rearrangement): broken C3–H4; formed C1–C3, C2–H4; reaction energy 19.3 ± 0.8 kcal/mol


CC[C:1]#CN=C=C(Br)[CH3:2] → CC[CH:1]=C=N[C]C(Br)=[CH2:2] ([1,6] hydrogen shift): broken C2–H3; formed C1–H3; reaction energy 11.1 ± 0.6 kcal/mol

CC(Br)=[C:2]=NC#C[CH2:1]C → C/C(Br)=[CH:2]\N=C=C=[CH:1]C ([1,5] hydrogen shift): broken C1–H3; formed C2–H3; reaction energy -12.4 ± 0.6 kcal/mol

CC(Br)=[C:3]=NC#[C:2]C[CH3:1] → C/C(Br)=[CH:3]\N=C=[C:2]1C[CH2:1]1 (rearrangement): broken C1–H4; formed C1–C2, C3–H4; reaction energy -5.2 ± 0.6 kcal/mol

CC[C:1]#CN=C=[C:2](C)Br → CC[C:1]1=C=N[C][C:2]1(C)Br (ring closure (ring of 5)): formed C1–C2; reaction energy 37.2 ± 0.7 kcal/mol

CCC#[C:1][N:2]=C=C(Br)[CH3:3] → BrC(C#[N:2])=[CH2:3].CCC#[CH:1] (fragmentation): broken C1–N2, C3–H4; formed C1–H4; reaction energy -7.1 ± 0.6 kcal/mol